Isomers by computed energy, eV (gas phase, electronic energies; best shapes found; from a machine-learned potential)

| isomer | energy |
|---|---|
| CB(C)OCCSC12N=S1N2 | 0.00 |
| CB(C)C1(N=S)NOCCS1 | 3.02 ± 0.09 |
| CB(C)/C1=N\SSCCON1 | 3.20 ± 0.09 |

---

| isomer | energy |
|---|---|
| C[C@@H]1C=C(F)[C@@](C)(F)C1 | 0.00 |
| C/C(F)=C(\F)[C@H]1C[C@@H]1C | 1.16 ± 0.03 |
| CC(F)=C=CCC(C)F | 1.35 ± 0.03 |

---

| isomer | energy |
|---|---|
| C[Si](C)(Cl)CC(N)=O | 0.00 |
| C=C(N)O[Si](C)(C)Cl | 0.07 ± 0.02 |
| C[Si](C)(Cl)CC(=N)O | 0.54 ± 0.02 |
| C[Si](C)(Cl)/C=C(/N)O | 0.82 ± 0.02 |

---

| isomer | energy |
|---|---|
| C#CC(N)/C=C/CC(=C)C | 0.00 |
| C=C(C)C/C=C/C1NC1=C | 0.16 ± 0.03 |
| C=C(C)C/C=C/C1(N)C=C1 | 0.63 ± 0.03 |
| C#CC([NH3+])/[C-]=C/CC(=C)C | 3.04 ± 0.03 |

---

| isomer | energy |
|---|---|
| N=C=CC1(O)C=CCS1 | 0.00 |
| N/C=C1/[C@H]2C=CS[C@@]12O | 0.50 ± 0.03 |
| NC#CC1(O)C=CCS1 | 0.61 ± 0.03 |
| NC#CC(=O)/C=C\CS | 0.67 ± 0.03 |
| N=C=C1[C@H]2CCS[C@@]12O | 0.79 ± 0.03 |
| NC#C[C@]12O[C@H]1CCS2 | 0.97 ± 0.03 |

---

| isomer | energy |
|---|---|
| CCC(C=N)(CBr)NC=O | 0.00 |
| CCC1(CBr)NCOC1=N | 0.03 ± 0.03 |
| CCC(C#N)(CBr)NCO | 0.41 ± 0.03 |
| CCC(CBr)NCOC#N | 0.92 ± 0.03 |
| CCC1([CH-]Br)[NH2+]COC1=N | 3.06 ± 0.03 |